[1,3] hydrogen shift, calculated barrier (gas phase, electronic energies; closed-shell steps only; from a machine-learned potential, ±0.6 kcal/mol)

(barrier; kcal/mol)
- COCCC(=O)O → COCC=C(O)O: 74
- C=C(O)/C(C)=N/C=O → CC(=O)/C(C)=N/C=O: 69
- CC(C)(N)COCN → CC(C)([NH3+])[CH-]OCN: 78
- CC(=O)C1N=CSC1=S → C/C(O)=C1\N=CSC1=S: 50
- CN[C@@H](C(C)=O)[C@H]1CN1 → C=C(O)[C@H](NC)[C@H]1CN1: 71
- C[C@@H]1S[C@@H](C)[C@H](C)NC1=O → C[C@@H]1S[C@@H](C)[C@H](C)N=C1O: 45
- S=C1CCOC(=S)O1 → S=C1OCC=C(S)O1: 59
- NC(=O)[SiH2]Cl → N/C(O)=[SiH]\Cl: 53
- C/C=C(\CF)NC → CC/C(CF)=N/C: 64
- N=C1SCCC1N → NC1=C(N)SCC1: 79
- O=C(CO)C1COCNC1=O → O=C(CO)C1=C(O)NCOC1: 65
- CC1=NC(N)(C=O)N(N)C1=O → C=C1NC(N)(C=O)N(N)C1=O: 80
- CC(C=N)/N=C/CO → CC(C=N)N/C=C/O: 69
- O=C1CC[C@@H]2C[C@H]1O2 → OC1=C2CC(CC1)O2: 78
- CCC1CC=C(N)C1=S → CCC1CCC(=N)C1=S: 82